Calculated reactions (gas phase, no zero-point energy; relative to separate molecules; products apart, ions in contact; closed-shell steps only; machine-learned potential)

C(=[O:1])[C@@:2]1([C@@H]2CO2)CCC[NH:3][O:4]1>>C(/[OH:1])=[C:2](/CCC[N:3]=[O:4])C1CO1
broken C2–O4, N3–H5; formed O1–H5
activation energy 187 ± 3 kJ/mol   ΔE = 99 ± 3 kJ/mol

O=C[C@@]1([C@@H:1]2[CH2:2][O:3]2)CCCNO1>>O=CC1([C:1]([CH3:2])=[O:3])CCCNO1
broken C1–H4, C2–O3; formed C2–H4
activation energy 295 ± 9 kJ/mol   ΔE = -107 ± 3 kJ/mol

O=[CH:1][C@:2]1([C@@H]2CO2)ONCC[CH2:3]1>>C1C[CH:3]=[C:2](C2CO2)ON1.O=[CH2:1]
broken C1–C2, C3–H4; formed C1–H4
activation energy 351 ± 3 kJ/mol   ΔE = 121 ± 3 kJ/mol

O=[CH:1][C@@:2]1([C@@H]2CO2)CCCN[O:3]1>>O=[C:1]=[C:2](CCCN[OH:3])C1CO1
broken C1–H4, C2–O3; formed O3–H4
activation energy 364 ± 3 kJ/mol   ΔE = 63 ± 3 kJ/mol

C1C[C@]([C@@H]2CO2)([CH:2]=[O:1])O[NH:3]C1>>C1C[C@@]2([C@@H]3CO3)O[N:3](C1)[C@H:2]2[OH:1]
broken N3–H4; formed O1–H4, C2–N3
activation energy 382 ± 3 kJ/mol   ΔE = 50 ± 3 kJ/mol


Cl[C:1]1=C[NH:2]OC1.NC(O)[C:3](F)=[S:4]>>N[C@H](O)[C@H:3](F)[S:4][C@:1]1(Cl)C=[N:2]OC1
broken N2–H5; formed C1–S4, H5–C3
activation energy 78 ± 4 kJ/mol   ΔE = -132 ± 4 kJ/mol

Cl[C:1]1=[CH:2]NOC1.NC(C(F)=S)[OH:3]>>N[C@@H](C(F)=S)[O:3][C@@H:2]1NOC[C@H:1]1Cl
broken O3–H4; formed C1–H4, C2–O3
activation energy 145 ± 4 kJ/mol   ΔE = -102 ± 4 kJ/mol


N#C[C:1]#C[N:2]1C[CH:3]1[SH:4]>>N#C[CH:1]=C=[N:2]C[CH:3]=[S:4]
broken N2–C3, S4–H5; formed C1–H5
activation energy 83 ± 2 kJ/mol   ΔE = -107 ± 2 kJ/mol

N#C[C:1]#C[N:2]1[CH2:3][CH:4]1[SH:5]>>N#C[C-:1](C#[N:2])[SH+:5][CH:4]=[CH2:3]
broken N2–C3, N2–C4; formed C1–S5
activation energy 134 ± 9 kJ/mol   ΔE = -31 ± 2 kJ/mol

N#CC#C[N:1]1C[CH:2]1[SH:3]>>N#CC#C[NH:1]C[CH:2]=[S:3]
broken N1–C2, S3–H4; formed N1–H4
activation energy 156 ± 2 kJ/mol   ΔE = -58 ± 2 kJ/mol


CC(F)(CS)[NH2:1].NC(S)[CH:2]=[S:3]>>C[C@](F)(CS)[NH:1][S:3][CH2:2][C@H](N)S
broken N1–H4; formed N1–S3, H4–C2
activation energy 230 ± 3 kJ/mol   ΔE = -33 ± 3 kJ/mol


CC[NH:1]C(C)(CNC)[SH:2]>>CC[NH2+:1]C(C)(CNC)[S-:2]
broken S2–H3; formed N1–H3
activation energy 108 ± 3 kJ/mol   ΔE = 39 ± 3 kJ/mol

CCN[C:1](CNC)([CH3:2])[SH:3]>>CCN[C:1](CNC)=[S:3].[CH4:2]
broken C1–C2, S3–H4; formed C2–H4
activation energy 346 ± 9 kJ/mol   ΔE = -16 ± 3 kJ/mol

CNC[C:3](C)([NH:2][CH2:1]C)[SH:4]>>CNC[C:3](C)([CH2:1]C)[NH:2][SH:4]
broken C1–N2, C3–S4; formed C1–C3, N2–S4
activation energy 371 ± 3 kJ/mol   ΔE = 25 ± 3 kJ/mol

CC[NH:1][C:2](C)(S)[CH2:3]NC>>CC/[N:1]=[C:2](/C)S.CN[CH3:3]
broken N1–H4, C2–C3; formed C3–H4
activation energy 428 ± 3 kJ/mol   ΔE = 56 ± 3 kJ/mol


ClC1CS[CH2:2]S1.OC(CF)=[C:1]=S>>ClC1C[S+]=[CH:2]S1.O/C(CF)=[CH:1]/[S-]
broken C2–H3; formed C1–H3
activation energy 132 ± 9 kJ/mol   ΔE = 57 ± 9 kJ/mol

ClC1CSCS1.FCC([OH:1])=[C:2]=S>>ClC1CSCS1.FCC(=[O:1])[CH:2]=S
broken O1–H3; formed C2–H3
activation energy 221 ± 4 kJ/mol   ΔE = -61 ± 4 kJ/mol